Substituent effects on [R]CN=C=N with hydrogen cyanide (addition), computed (electronic energies, gas phase; relative to separate molecules; lowest routes found; machine-learned potential, ±0.03 eV)

R = dimethylphosphino: C#N.CP(C)CN=C=N → CP(C)C/N=C(/N)C#N

R,barrier / eV,reaction energy / eV
dimethylphosphino,1.34,-1.06
2-hydroxyethyl,1.44,-0.97
difluoromethyl,1.51,-1.00
chloromethyl,1.53,-1.04
fluoromethyl,1.55,-1.03
dihydroxyboryl,1.58,-1.03